ClC/C=C/c1ccncc1 with 6 partners: lowest calculated barriers found (electronic energies, gas phase; relative to separate molecules; ±0.9 kcal/mol)

- 1,3-butadiene → ClC[C@@H]1CC=CC[C@H]1c1ccncc1 (barrier 21.4 kcal/mol, reaction energy -43.4 kcal/mol)
- isoprene → CC1=CC[C@@H](c2ccncc2)[C@H](CCl)C1 (barrier 22.1 kcal/mol, reaction energy -43.9 kcal/mol)
- vinyl alcohol → O=CCC(CCl)Cc1ccncc1 (barrier 27.9 kcal/mol, reaction energy -31.7 kcal/mol)
- hydrogen cyanide → ClC[C@@H]1C=N[C@@H]2C=NC=CC2=C1 (barrier 35.6 kcal/mol, reaction energy 4.4 kcal/mol)
- pyrrole → Cl/C=C/[C@@H](c1ccncc1)[C@@H]1CC=CN1 (barrier 42.8 kcal/mol, reaction energy 3.1 kcal/mol)
- methanol → COC(CCCl)c1ccncc1 (barrier 54.4 kcal/mol, reaction energy -16.3 kcal/mol)